Lowest calculated barriers found (gas phase, no zero-point energy; products apart, ions in contact; closed-shell steps only; machine-learned potential)

product, barrier, reaction energy (kJ/mol)

# CC/N=C(/O)C(C)C=S
CCNC(=O)C(C)C=S	146 ± 3	-62 ± 3  ([1,3] hydrogen shift)

* * *

# NC1CC(=O)CN1
C=C(O)CNC=N	186 ± 2	34 ± 2
N.O=C1C=CNC1	227 ± 2	31 ± 2  (loss of ammonia)
N=CCC(=O)CN	236 ± 2	43 ± 2
N.O=C1CC=NC1	243 ± 2	45 ± 2  (loss of ammonia)
NC1C=C(O)CN1	325 ± 2	46 ± 2  ([1,3] hydrogen shift)
NC1CC(O)=CN1	331 ± 2	54 ± 2  ([1,3] hydrogen shift)
N[C@H]1C[C@]2(O)CN12	345 ± 2	159 ± 2

* * *

# C=COC([O-])(Cc1ccc(Cl)cc1)SC
C=COC(=O)[S-].[CH2+]c1ccc(Cl)cc1.[CH3-]	268 ± 9	252 ± 10

* * *

# CC1(N)CC(=O)N1
CC1=NC(=O)C1.N	224 ± 2	107 ± 2  (loss of ammonia)
CC1(N)CC(O)=N1	259 ± 2	61 ± 2  ([1,3] hydrogen shift)